C=C/C=C/C#N with 6 partners: lowest computed barriers found (gas phase, electronic energies; relative to separate molecules; from a machine-learned potential, ±0.6 kcal/mol)

| partner | products | barrier (kcal/mol) | reaction energy (kcal/mol) |
|---|---|---|---|
| aniline | N#C[C@H]1C=CC[C@@H]2C(N)=CC=C[C@H]12 | 33.2 | -8.0 |
| ammonia | N#CC/C=C\CN | 31.3 | -7.3 |
| methyl vinyl ether | CO[C@H]1CC=C[C@@H](C#N)C1 | 26.8 | -38.1 |
| acetic acid | CC(=O)OCC/C=C/C#N | 36.1 | -11.0 |
| hydrogen sulfide | N#CC/C=C\CS | 35.9 | -13.9 |
| hydrogen bromide | C/C=C\C(Br)C#N | 25.9 | -10.6 |